Calculated reactions (gas phase, electronic energies; relative to separate molecules; ±3 kJ/mol)

{
 "reactant": "CN1C=C1CF.S=C1CP2OC12",
 "reactions_kj_mol": [
  {
   "product": "CN1/C(=C\\F)[C@@H]1[C@]1(S)CP2O[C@H]21",
   "barrier": 81,
   "type": "addition"
  }
 ]
}

* * *

{
 "reactant": "OC#CC=C=C(Cl)Br",
 "reactions_kj_mol": [
  {
   "product": "Br.O=C=C=CC#CCl",
   "barrier": 148,
   "type": "loss of hydrogen bromide"
  },
  {
   "product": "Cl.O=C=C=CC#CBr",
   "barrier": 170,
   "type": "loss of hydrogen chloride"
  },
  {
   "product": "O=C=C1C=C1C(Cl)Br",
   "barrier": 210
  },
  {
   "product": "O=C=C=C/C=C(\\Cl)Br",
   "barrier": 229,
   "type": "[1,5] hydrogen shift"
  },
  {
   "product": "O=C=CC=C=C(Cl)Br",
   "barrier": 255
  }
 ]
}

* * *

{
 "reactant": "C#CCC(C)(Cl)C(=C)NC",
 "reactions_kj_mol": [
  {
   "product": "C#C/C=C(\\C)C(=C)NC.Cl",
   "barrier": 179,
   "type": "loss of hydrogen chloride"
  },
  {
   "product": "C=C(Cl)C(=C)NC.C=C=C",
   "barrier": 293
  }
 ]
}